Isomers, calculated energies in kcal/mol (electronic energies, gas phase; best shapes found; machine-learned potential, ±0.6 kcal/mol)

CSNNc1ccco1 < CSNNC#CCC=O < CSNNC1=C=CCO1 < CSNN=C=C1CC1O < CSNN1C=C1CC=O
0.0, 37.2, 43.5, 48.2, 60.4

C=C(N[SiH3])SC=O < C=C([NH-])/[S+]=C/O[SiH3] < C=C1NOC([SiH3])S1
0.0, 45.8, 57.5

C=C(CC)OC(C)CC ≈ C/C=C(\C)OC(C)CC < CCC(C)OC1(C)CC1
0.0, 0.0, 12.0

C[C@H]1NCC2=NC[C@@]21Cl < C=CC1(Cl)CN/C1=C/N < C[C@H]1NC=C2NC[C@@]21Cl < C[C@H]1N[C@@H](Cl)C2=C1CN2 < CC1=[NH+][CH-][C@H]2NC[C@]12Cl < C[C@H]1N[C-]=C2[NH2+]C[C@@]21Cl
0.0, 2.3, 5.0, 9.7, 46.2, 59.6